Computed reactions, easiest found (electronic energies, gas phase; reactants and products apart; closed-shell steps only)

{"reactant": "BO.NCC1CCC1", "reactions_kj_mol": [{"product": "NC(BO)C1CCC1.[H][H]", "barrier": 167, "reaction_energy": 20, "error": 2}, {"product": "NC[C@@H]1C[C@H](BO)C1.[H][H]", "barrier": 177, "reaction_energy": 13, "error": 2}, {"product": "NC[C@H]1CC[C@H]1BO.[H][H]", "barrier": 185, "reaction_energy": -7, "error": 2}, {"product": "NCC1CCB(O)C1.[H][H]", "barrier": 240, "reaction_energy": -109, "error": 3}]}

* * *

{"reactant": "CC(=O)OCN.NO", "reactions_kj_mol": [{"product": "CC(=O)NO.NCO", "barrier": 179, "reaction_energy": 13, "error": 2}, {"product": "CC(=O)ON.NCO", "barrier": 211, "reaction_energy": 11, "error": 2}]}

* * *

{"reactant": "CN.NO", "reactions_kj_mol": [{"product": "CN.[NH3+][O-]", "barrier": 96, "reaction_energy": 103, "error": 1}, {"product": "CNO.N", "barrier": 360, "reaction_energy": -27, "error": 8}, {"product": "NCON.[H][H]", "barrier": 375, "reaction_energy": 52, "error": 1}]}